Loss of carbon monoxide: 12 computed examples (electronic energies, gas phase; products apart; closed-shell steps only; machine-learned potential)

(reaction energy, barrier; kcal/mol)
NSC(=O)CCCl>>NSCCCl.[C-]#[O+]  +12.7 ± 0.5  77.8 ± 0.5
O=C(F)C(=O)C(F)Cl>>O=C(F)C(F)Cl.[C-]#[O+]  -2.6 ± 0.6  41.1 ± 0.6
CC/C=C(\Cl)OC=O>>CCCC(=O)Cl.[C-]#[O+]  -14.6 ± 0.6  39.3 ± 0.6
O=C1C(=O)P2CC12>>O=C1C2CP12.[C-]#[O+]  +13.7 ± 0.5  40.9 ± 0.5
O=[C-]C12O[S+]1/C2=C\[SiH3]>>O=C1S/C1=C\[SiH3].[C-]#[O+]  -34.0 ± 0.6  18.6 ± 2.1
CC(C)C(BC=N)CC(=O)F>>CC(C)C(BC=N)CF.[C-]#[O+]  +22.6 ± 0.8  95.2 ± 0.8
O=C(Cl)SCBr>>ClSCBr.[C-]#[O+]  +15.7 ± 0.4  60.7 ± 0.5
O=C1C2=NCC1CO2>>C=CCN=C=O.[C-]#[O+]  -80.8 ± 0.6  16.0 ± 0.6
C/C=C1\SCC(C=O)C1=S>>C/C=C1\SCC=C1S.[C-]#[O+]  +1.7 ± 0.7  32.4 ± 0.7
CC/C=C(\Cl)OC=O>>CC/C=C(/O)Cl.[C-]#[O+]  +5.2 ± 0.6  58.1 ± 0.6
O=C([SiH3])C1=CC1=O>>O=C1C=C1[SiH3].[C-]#[O+]  -11.0 ± 0.5  39.2 ± 0.5
C=C(C)C(=C=NCC=O)C#N>>C=N/C=C(/C#N)C(=C)C.[C-]#[O+]  -6.3 ± 0.8  39.2 ± 0.8